Computed barriers for different R in [R]CC=C=O with ethanol (addition) (gas phase, electronic energies; relative to separate molecules; lowest routes found; from a machine-learned potential, ±0.6 kcal/mol)

R = phenyl: CCO.O=C=CCc1ccccc1 → CCOC(=O)CCc1ccccc1

barrier, kcal/mol
CC(=O)OCC=C=O.CCO → CCOC(=O)CCOC(C)=O: 40
CCO.N#CCC=C=O → CCOC(=O)CCC#N: 34
CCO.O=C=CCS → CCOC(=O)CCS: 36
CCO.O=C=CCCl → CCOC(=O)CCCl: 38
CCO.O=C=CCc1ccccc1 → CCOC(=O)CCc1ccccc1: 36